Easiest reactions found, calculated (electronic energies, gas phase; products apart; closed-shell steps only; machine-learned potential)

reactant: N#CC(CC=O)CCc1ccccc1
product: C=C(C#N)CCc1ccccc1.C=O
reaction energy: 1.25 ± 0.04 eV
barrier: 3.34 ± 0.04 eV

reactant: N#CC(CC=O)CCc1ccccc1
product: N=C1[C@H](C=O)[C@H]1CCc1ccccc1
reaction energy: 1.55 ± 0.04 eV
barrier: 4.09 ± 0.10 eV

reactant: C=C([C@H](O)S)[C@H](C)CCl
product: C=C(C=S)C(C)CCl.O
reaction energy: 0.31 ± 0.03 eV
barrier: 1.86 ± 0.03 eV

reactant: C=C([C@H](O)S)[C@H](C)CCl
product: C=C(C=O)C(C)CCl.S
reaction energy: 0.34 ± 0.03 eV
barrier: 1.93 ± 0.03 eV

reactant: C=C([C@H](O)S)[C@H](C)CCl
product: C[C@H](CCl)[C@]1(C)S[C@H]1O
reaction energy: -0.24 ± 0.03 eV
barrier: 2.23 ± 0.03 eV

reactant: C=C([C@H](O)S)[C@H](C)CCl
product: C=CC(C)CCl.OC=S
reaction energy: 0.50 ± 0.03 eV
barrier: 3.41 ± 0.03 eV

reactant: C=C([C@H](O)S)[C@H](C)CCl
product: C=CC(C)CCl.O=CS
reaction energy: 0.46 ± 0.03 eV
barrier: 3.79 ± 0.03 eV

reactant: C/C(O[S+]=O)=C(\N)[O-]
product: C=C(OSO)C(N)=O
reaction energy: -0.60 ± 0.09 eV
barrier: 0.87 ± 0.09 eV

reactant: C/C(O[S+]=O)=C(\N)[O-]
product: C[C@]12OSO[C@@]1(N)O2
reaction energy: 0.61 ± 0.09 eV
barrier: 0.99 ± 0.09 eV

reactant: C=C1CCB1CC
product: C=CC(=C)BCC
reaction energy: -0.01 ± 0.02 eV
barrier: 2.08 ± 0.02 eV

reactant: C=C1CCB1CC
product: C=CCC/B=C/C
reaction energy: 0.81 ± 0.02 eV
barrier: 2.17 ± 0.02 eV

reactant: C=C1CCB1CC
product: C=CC/C=B/CC
reaction energy: 0.79 ± 0.02 eV
barrier: 2.24 ± 0.02 eV

reactant: C=C1CCB1CC
product: C=C(B=CC)CC
reaction energy: 0.66 ± 0.02 eV
barrier: 2.27 ± 0.02 eV

reactant: CSC(F)(C=O)CC=O
product: CS[C@]1(F)C=CO[C@@H]1O
reaction energy: -0.06 ± 0.03 eV
barrier: 1.90 ± 0.03 eV

reactant: CSC(F)(C=O)CC=O
product: C=S.O=CC/C(F)=C/O
reaction energy: 1.46 ± 0.03 eV
barrier: 2.13 ± 0.03 eV

reactant: CSC(F)(C=O)CC=O
product: CS/C(C=O)=C/C=O.F
reaction energy: 0.47 ± 0.03 eV
barrier: 2.17 ± 0.03 eV

reactant: CSC(F)(C=O)CC=O
product: C=S.O=CC/C(F)=C\O
reaction energy: 1.54 ± 0.03 eV
barrier: 2.28 ± 0.03 eV

reactant: CSC(F)(C=O)CC=O
product: CSC(F)(C=O)/C=C/O
reaction energy: 0.34 ± 0.03 eV
barrier: 3.03 ± 0.03 eV

reactant: CSC(F)(C=O)CC=O
product: CSC(F)(C=O)/C=C\O
reaction energy: 0.18 ± 0.03 eV
barrier: 3.05 ± 0.03 eV

reactant: O=CCC(Cl)CCF
product: Cl.O=C/C=C\CCF
reaction energy: 0.80 ± 0.02 eV
barrier: 2.49 ± 0.02 eV

reactant: O=CCC(Cl)CCF
product: Cl.O=CC/C=C/CF
reaction energy: 0.91 ± 0.03 eV
barrier: 2.65 ± 0.03 eV

reactant: O=CCC(Cl)CCF
product: C=CC(Cl)CC=O.F
reaction energy: 0.62 ± 0.02 eV
barrier: 2.82 ± 0.02 eV

reactant: O=CCC(Cl)CCF
product: C=C(Cl)CCF.C=O
reaction energy: 1.34 ± 0.02 eV
barrier: 3.34 ± 0.02 eV

reactant: O=CCC(Cl)CCF
product: O=CC(CCl)CCF
reaction energy: 0.16 ± 0.02 eV
barrier: 3.40 ± 0.02 eV

reactant: O=CCC(Cl)CCF
product: O[C@H]1C[C@H](Cl)C[C@@H]1F
reaction energy: -0.33 ± 0.02 eV
barrier: 3.63 ± 0.02 eV